Loss of methanol, calculated barrier (gas phase, electronic energies; closed-shell steps only)

(barrier; kJ/mol)
COC(=O)C(Cl)CO → CO.O=C1OCC1Cl: 256 ± 2
COC=C=C1CC(C)CS1 → C#CC1=CC(C)CS1.CO: 292 ± 3
C/N=C(\C)C(C)(F)OC → C=C(F)/C(C)=N/C.CO: 315 ± 3
CC(F)/C(S)=C/CCO → C=CC(=S)C(C)F.CO: 276 ± 3
C=CC(S)CO → C=CC=S.CO: 311 ± 9
COCCC(=N)P → C=CC(=N)P.CO: 274 ± 2
CN[C@]1(OC)C[C@@H]1C → C/N=C1\CC1C.CO: 280 ± 2
COC(=O)C(Cl)CO → CO.O=C=C(Cl)CO: 344 ± 2
C/N=C(\C)C(C)(F)OC → C=N/C(C)=C(\C)F.CO: 391 ± 3
CCCC(C)(OC)N(C)[SiH3] → CC/C=C(\C)N(C)[SiH3].CO: 234 ± 3